Computed barriers and reaction energies (electronic energies, gas phase; products apart; ±3 kJ/mol)

C[CH:1](CC#N)[O:2][CH2:3]N=[NH:4]>>C[C:1](CC#N)=[O:2].N(=[CH2:3])[NH2:4]
broken C1–H5, O2–C3; formed N4–H5
activation energy 187 kJ/mol   reaction energy -2 kJ/mol

CC(CC#N)O[CH2:1]N=[NH:2]>>CC(CC#N)O/[CH:1]=N/[NH2:2]
broken C1–H3; formed N2–H3
activation energy 262 kJ/mol   reaction energy -52 kJ/mol

CC(C[C:1]#[N:2])O[CH2:3]N=[NH:4]>>CC1C[C:1](=[NH:2])[NH:4]N=[CH:3]O1
broken C3–H5; formed C1–N4, N2–H5
activation energy 286 kJ/mol   reaction energy -67 kJ/mol

N#CC[CH:2]([CH3:1])[O:3]CN=N>>N#CC[CH:2]=[CH2:1].N=NC[OH:3]
broken C1–H4, C2–O3; formed O3–H4
activation energy 305 kJ/mol   reaction energy 63 kJ/mol

N=NCO[CH:2]([CH3:1])[CH2:3]C#[N:4]>>C(=[CH2:3])=[NH:4].N=NCO[CH:2]=[CH2:1]
broken C1–H5, C2–C3; formed N4–H5
activation energy 320 kJ/mol   reaction energy 214 kJ/mol

CC(C[C:1]#[N:2])O[CH2:3]N=N>>C[C@@H]1C[C:1](=[NH:2])[C@H:3](N=N)O1
broken C3–H4; formed C1–C3, N2–H4
activation energy 369 kJ/mol   reaction energy -12 kJ/mol